Computed reactions and their energies (gas phase, electronic energies; products apart; closed-shell steps only; from a machine-learned potential, ±2 kJ/mol)

Reactions of C[C@H]1C[C@H](CF)C1

| product | reaction energy (kJ/mol) | kind |
|---|---|---|
| C=CC.C=CCF | 96 | retro-[2+2] cycloaddition |
| C=CCC(C)CF | -12 |  |

Reactions of CC/C(C=O)=N/C

| product | reaction energy (kJ/mol) | kind |
|---|---|---|
| C=N/C(=C\O)CC | 0 | [1,5] hydrogen shift |